Addition, calculated (gas phase, electronic energies; relative to separate molecules; closed-shell steps only; ±0.8 kcal/mol)

barrier in kcal/mol
FC1(Cl)C=N1.O=C1CC=C1F → FC1=CC=C1O[C@H]1N[C@]1(F)Cl: 53.4
CCC=C=N.O=C1[C@@H]2O[C@H]12 → CC[C@H](C#N)[C@@]1(O)[C@H]2O[C@H]21: 7.6
C=C(F)C12[CH-][S+]1O2.CC(=S)CN → CC(=S)CN[C@](C)(F)[C@]12[CH-][S+]1O2: 48.6
C/N=C/CF.N=CNCCCl → CN(/C=C/F)NCNCCCl: 68.7
CC1=NCC=C1.ClC1=NCC=N1 → CC1=NCC(C2(Cl)N=CC=N2)C1: 27.9
C=C(F)N=C=O.CON=C=NO → CO/N=C(\N=O)C(C)(F)N=C=O: 34.8
C#CC(O)BC.OSC1CO1 → C=C(OS[C@H]1CO1)[C@@H](O)BC: 46.2
BrC1=NOCC1.NCCNC=O → NCC/N=C\OC1(Br)CCON1: 47.4
FC1=NC(F)C1.NC(=S)/N=C/P → N[C@H](/N=C/P)SN1C(F)=C[C@@H]1F: 62.1
N#CC1=C2NC12.NCC1CCC1 → N#C[C@]1([NH2+]CC2CCC2)[C-]2N[C@H]21: 11.7